Isomers, calculated energies in eV (electronic energies, gas phase; best shapes found; ±0.03 eV)

CCPC(C)C(N)=S  0.00
CCPC(C)C(=N)S  0.52
CCP/C(C)=C(\N)S  0.58
CCP/C(C)=C(\[NH3+])[S-]  1.22

---

CC(Cl)=C(F)F  0.00
FC/C(F)=C/Cl  0.20
FC/C(F)=C\Cl  0.25
FC1(F)CC1Cl  0.45
F[C@H]1C[C@]1(F)Cl  0.73

---

CC1=C(F)C(Cl)=NC(Cl)C1  0.00
C[C@]1(Cl)C=CN=C(Cl)[C@@H]1F  0.11
C[C@]1(Cl)C=CN=C(Cl)[C@H]1F  0.13
CC1CC(Cl)=C(F)C(Cl)=N1  0.14
CC1(Cl)CC=NC(Cl)=C1F  0.19
CC1=C(F)C(Cl)(Cl)N=CC1  0.28
C=C/N=C(Cl)\C(F)=C(/C)Cl  1.10

---

C/C=C\CCC(=O)F  0.00
C[C@@H]1C(F)=CC[C@H]1O  0.48
C/C=C(/F)CCC=O  0.71
C[C@H]1[C@H]2CC[C@]1(F)O2  0.96

---

O=C(F)C1CNOC1  0.00
C=C(CNO)C(=O)F  0.32
O/C(F)=C1/CNOC1  1.04

---

CCC1=C(C)S[C@H](CC)[C@@H]1C  0.00
CC/C=C(/C)[C@]1(CC)S[C@H]1C  0.75
CCC/C(C)=C(/CC)C(C)=S  0.81
CC/C=C(C)\C(CC)=C(\C)S  0.81

---

CCON/C=C(/CS)O[SiH3]  0.00
CCONC([SiH3])C(=O)CS  0.52
CCONC([SiH3])/C(O)=C\S  0.94

---

C=C(CN)/C(O)=N/C#CC  0.00
CC=C=NCC(=C=O)CN  0.25
CC#CNCC(=C=O)CN  0.75
CC#CN1CC(CN)=C1O  1.37

---

CC(C)C1=NCC1F  0.00
C[C@H]1C[C@]12NC[C@@H]2F  0.69
CC1=C(C(F)CN)C1  1.13

---

C=CC(C)(C)NC(C)=O  0.00
CC(C)=CCCC(=N)O  0.24
C=CC(C)(C)NC(=C)O  1.09
C=CC(C)(C)[NH2+]C(=C)[O-]  1.85